Computed barriers for different R in [R]N(C#N)C(=O)O (loss of carbon dioxide) (electronic energies, gas phase; products apart; lowest routes found; ±3 kJ/mol)

R = dimethylamino: CN(C)N(C#N)C(=O)O → CN(C)NC#N.O=C=O

barrier relative to R = H, reaction energy (kJ/mol)
R = dimethylamino, -14, -20
R = 4-pyridyl, -9, -36
R = carboxy, -8, -43
R = H, 0, -22
R = vinyl, 4, -16
(R = H: 202 kJ/mol)